Calculated reactions (gas phase, no zero-point energy)

O=CC1(Cl)C=CC1

| product | barrier (kJ/mol) |
|---|---|
| C=C/C=C(/Cl)C=O | 103 ± 2 |
| O[C@H]1[C@H]2C=C[C@@]12Cl | 260 ± 2 |
| Cl.O=CC1=CC=C1 | 274 ± 2 |
| ClC1=COC=CC1 | 296 ± 9 |
| Cl[C@]12C=C[C@H]1OC2 | 322 ± 2 |